Calculated reaction energies (gas phase, electronic energies; products apart; closed-shell steps only; from a machine-learned potential, ±0.7 kcal/mol)

product, reaction energy (kcal/mol)

Reactions of CC(=O)C1=C([SiH3])C1C
C/C(O)=C1/C(=[SiH2])C1C	19.7
CC1=C2[C@H](C)[C@@H]2[SiH2]O1	-27.3
CCC(=C=[SiH2])C(C)=O	-1.6
CC1=C([SiH3])C/1=C(\C)O	16.3

---

Reactions of CC(CF)(CC=N)PC#N
C=C(CF)PC#N.C=CN	25.9
CC1(CF)CCNP1C#N	-23.2
C=C(CF)CC=N.N=C=P	43.8
C/C(=C\F)CC=N.N=C=P	41.6
CC1(CF)C=CNC(=N)P1	-6.4
CC(CF)(CC=N)P1#CN1	53.8
C#N.CC(C)(CF)PC#N	7.1

---

Reactions of CC[C@](Cl)(/C(O)=C\F)[C@H](N)F
CCC(Cl)(C=N)/C(O)=C\F.F	16.9
CCC(Cl)/C(O)=C\F.N=CF	17.0

---

Reactions of C[SiH]1COC(=C=S)OC1
C[Si@H]1CO[C@@]2(C1)OC2=S	-23.5
C[Si]12COC(=CS1)OC2	-14.7